Calculated reactions, lowest barriers found (gas phase, no zero-point energy; reactants and products apart; closed-shell steps only; machine-learned potential)

# C/N=C/N(C)C.C=P(C)(C)C
* CCP(C)(C)(C)N(C)/C=N/C, activation energy 76.6 ± 0.8 kcal/mol, reaction energy -11.1 ± 0.8 kcal/mol

---

# C=C=CN(C)C(Cl)[SiH2]OC
* C=C=CN(C)/C=[SiH]/OC.Cl, activation energy 40.3 ± 0.7 kcal/mol, reaction energy 41.0 ± 0.7 kcal/mol  (loss of hydrogen chloride)
* C=C[C@@H]1N(C)[C@H](Cl)[Si@H]1OC, activation energy 44.4 ± 2.1 kcal/mol, reaction energy -15.7 ± 0.7 kcal/mol
* C#CC.C=NC(Cl)[SiH2]OC, activation energy 55.2 ± 0.7 kcal/mol, reaction energy 16.1 ± 0.7 kcal/mol

---

# C=NCN.CNC
* CNCN(C)CN, activation energy 72.1 ± 0.5 kcal/mol, reaction energy -17.4 ± 0.5 kcal/mol
* CN(C)/C=N\CN.[H][H], activation energy 73.0 ± 0.5 kcal/mol, reaction energy 8.1 ± 0.5 kcal/mol